Loss of ethane: 12 computed examples (gas phase, electronic energies; products apart; closed-shell steps only)

barrier, reaction energy in kcal/mol
CCC/N=C(\C)OC | C=NC(=C)OC.CC | 82.6 ± 0.6 | 32.5 ± 0.6
CCC#C[C@@H](C)[Si@@](N)(O)CC | CC.CCC#CC(C)[Si](=N)O | 77.6 ± 0.8 | 50.0 ± 0.8
CC[C@@](N)(O)[C@@H](C)SCCS | CC.CC(SCCS)C(N)=O | 79.5 ± 0.8 | -3.6 ± 0.8
BC(=C=NC)CC | BC#CN=C.CC | 85.8 ± 2.1 | 33.9 ± 0.5
C[BH-](C)[O+](C)C | CBOC.CC | 80.0 ± 0.4 | -31.8 ± 0.4
CCC1(O)NCC(C)=C1F | CC.CC1=C(F)C(=O)NC1 | 78.3 ± 0.7 | -3.3 ± 0.7
CCOC(C#N)CC | CC.CCC(=O)C#N | 88.2 ± 0.6 | 5.9 ± 0.6
CCC(=N)CCC(C)OCS | CC.CC(CCC#N)OCS | 101.3 ± 0.8 | 4.0 ± 0.8
CCC(=N)/C(=C/O[SiH3])CC | CC.CC/C(C#N)=C\O[SiH3] | 101.7 ± 0.7 | 6.2 ± 0.7
CCC#C[C@@H](C)[Si@@](N)(O)CC | CC.CCC#CC(C)[Si](N)=O | 63.3 ± 0.8 | 34.1 ± 0.8
CC[C@@](N)(O)[C@@H](C)SCCS | C/C(SCCS)=C(\N)O.CC | 98.0 ± 0.8 | 14.2 ± 0.8
CCC(O)/C(C)=C(/C)S | CC.CC(=S)/C(C)=C/O | 59.6 ± 0.6 | 12.3 ± 0.6